Calculated reactions, lowest barriers found (gas phase, electronic energies; reactants and products apart; closed-shell steps only; machine-learned potential)

C/C=C(\C)C#N.NC=C=CCF

| product | reaction energy (kcal/mol) | barrier (kcal/mol) |
|---|---|---|
| C/C=C\C.N#CNC=C=CCF | 14 ± 1 | 93 ± 1 |

---

CC(Cl)(CCS)NC=O

| product | reaction energy (kcal/mol) | barrier (kcal/mol) |
|---|---|---|
| C/C(CCS)=N/C=O.Cl | 22 ± 1 | 34 ± 1 |
| C/C(Cl)=C\CS.N=CO | 30 ± 1 | 64 ± 1 |
| C=C(Cl)CCS.N=CO | 30 ± 1 | 64 ± 1 |
| C=CC(C)(Cl)NC=O.S | 23 ± 1 | 74 ± 1 |
| C=C(Cl)CCS.NC=O | 20 ± 1 | 85 ± 1 |
| C/C(Cl)=N/C=O.CCS | 26 ± 1 | 105 ± 1 |
| C.O=C/N=C(\Cl)CCS | 25 ± 1 | 106 ± 1 |

---

C=NC(OC)C(=C)N

| product | reaction energy (kcal/mol) | barrier (kcal/mol) |
|---|---|---|
| CO[C@@H]1N2CC[C@@]12N | 16 ± 1 | 43 ± 1 |
| C=C(N)/C=N\C.C=O | 15 ± 1 | 51 ± 1 |
| C#N.CO/C=C(\C)N | 6 ± 1 | 51 ± 1 |
| COC1NCCC1=N | -17 ± 1 | 51 ± 1 |
| CO[C@@H]1N2CC[C@]12N | 17 ± 1 | 59 ± 1 |
| C/N=C\OC.C=C=N | 23 ± 1 | 62 ± 1 |
| C=N/C=C(\C)N.C=O | 7 ± 1 | 65 ± 2 |
| C=NC(OC)C(C)=N | -3 ± 1 | 67 ± 1 |

---

C/C(Cl)=C1\CNCC(F)O1

| product | reaction energy (kcal/mol) | barrier (kcal/mol) |
|---|---|---|
| C=C(Cl)C(=C)OC(F)CN | 11 ± 1 | 65 ± 1 |
| CC(Cl)C(=O)CN/C=C/F | 4 ± 1 | 66 ± 1 |
| CC(Cl)C(=O)CN/C=C\F | 3 ± 1 | 70 ± 1 |
| C=C(O[C@@H](F)C=N)[C@H](C)Cl | 9 ± 1 | 73 ± 1 |
| C/C(Cl)=C1\C[NH2+]C[C-](F)O1 | 74 ± 1 | 76 ± 1 |
| C=C=C1CNCC(F)O1.Cl | 34 ± 1 | 76 ± 1 |
| C/C(Cl)=C(/F)CNCC=O | 9 ± 1 | 78 ± 1 |
| C/C(Cl)=C(/O)CN/C=C/F | 11 ± 1 | 81 ± 1 |
| C[C@@H](Cl)[C@@]12CN1C[C@@H](F)O2 | 7 ± 1 | 84 ± 1 |